Isomers by computed energy, kcal/mol (gas phase, no zero-point energy; best shapes found; from a machine-learned potential, ±0.8 kcal/mol)

isomer,energy
CC(=O)CC(=O)OC(=O)C[SiH3],0.0
O=CCCC(=O)OC(=O)C[SiH3],2.9
O=C(/C=C/CO)OC(=O)C[SiH3],16.6
O=C(C[SiH3])OC(=O)CC1CO1,27.0
O=C(CC1CO1)O/C(O)=C/[SiH3],42.5

---

isomer,energy
O=C1CC(O)C=CN1,0.0
N=C/C=C\CC(=O)O,10.3
OC1=NC=CC(O)C1,10.7
O[C@@]12C[C@@H](C=CN1)O2,32.3